Calculated relative energies of isomers, kcal/mol (electronic energies, gas phase; best shapes found; from a machine-learned potential, ±0.6 kcal/mol)

isomer,energy
CC1(N)CONCO1,0.0
C=NOCC(C)(N)O,1.9
CN1OCC(C)(N)O1,25.6

---

isomer,energy
CCC(=N)C(C)(C)C,0.0
CC(C)(C)C1(N)CC1,14.1
CC(C)(C)C1([NH3+])[CH-]C1,85.1